[R]C=COCC=C ([1,4] hydrogen shift): calculated barriers against R (electronic energies, gas phase; closed-shell steps only; lowest routes found; ±1.5 kJ/mol)

R = cyclobutyl: C=CCO/C=C/C1CCC1 → C=C[CH-]/[O+]=C\CC1CCC1

| R | barrier (kJ/mol) | reaction energy (kJ/mol) |
|---|---|---|
| hydroxy | 222 | 145 |
| H | 233 | 151 |
| methyl | 237 | 158 |
| tert-butyl | 237 | 158 |
| cyclobutyl | 239 | 161 |
| carboxymethyl | 240 | 157 |